Computed reactions and their energies (electronic energies, gas phase; products apart; from a machine-learned potential, ±0.02 eV)

Reactions of CO/C(C)=C/NP

| product | reaction energy (eV) | kind |
|---|---|---|
| COC(C)/C=[NH+]\[PH-] | 0.62 | [1,4] hydrogen shift |
| COC(C)/C=N/P | -0.04 | [1,3] hydrogen shift |
| C=C=CNP.CO | 1.40 | loss of methanol |